Isomers, calculated energies in kcal/mol (gas phase, no zero-point energy; best shapes found)

N#CC(F)(F)Br  0.0
FC1(F)N=C1Br  25.7 ± 0.4
FC1=NC1(F)Br  34.9 ± 0.4
FN=C=C(F)Br  76.1 ± 0.4
FC1=C(Br)N1F  101.0 ± 0.5

C=C1CC(C)BN=N1  0.0
C=C1CC2C[BH-]2[NH+]=N1  1.2 ± 0.6
CC1=NN=BC(C)C1  7.9 ± 0.6
C=C1CC(C)B=[NH+][N-]1  26.4 ± 2.1